Computed reactions, easiest found (electronic energies, gas phase; products apart; closed-shell steps only; from a machine-learned potential, ±0.03 eV)

Start: FC(F)C1C=CCCC1
→ F.F/C=C1\C=CCCC1: barrier 2.92 eV; ΔE +0.73 eV  (loss of hydrogen fluoride)
→ C1=CCCC=C1.FCF: barrier 3.79 eV; ΔE +1.19 eV
→ C=CCC(C=C)C(F)F: barrier 4.23 eV; ΔE +1.03 eV

* * *

Start: [SiH3][C@@H]1CCC=C[C@H]1CCl
→ C=C1C=CCCC1[SiH3].Cl: barrier 2.48 eV; ΔE +0.51 eV  (loss of hydrogen chloride)
→ ClCC1=CCCC=C1.[SiH4]: barrier 3.26 eV; ΔE +1.09 eV
→ [SiH3]/C=C\CC/C=C/CCl: barrier 3.67 eV; ΔE +0.89 eV
→ C=CCC(CCl)C(=C)[SiH3]: barrier 3.68 eV; ΔE +0.91 eV
→ [SiH3]/C=C/CC/C=C\CCl: barrier 3.93 eV; ΔE +0.86 eV

* * *

Start: O=[N+]([O-])C1CC=CCC1
→ C1=CCCC=C1.O=NO: barrier 2.06 eV; ΔE +0.83 eV
→ C=CC1CCC=[N+]([O-])O1: barrier 2.54 eV; ΔE +1.25 eV  ([3,3] sigmatropic shift)
→ [O-]/[N+](O)=C1/CC=CCC1: barrier 3.00 eV; ΔE +0.54 eV  ([1,3] hydrogen shift)